Calculated relative energies of isomers, kJ/mol (gas phase, electronic energies; best shapes found; machine-learned potential, ±3 kJ/mol)

isomer,energy
COC/C(S[NH-])=[S+]/C,0
C=C(SC)SNOC,63
CO[N-]S/C(C)=[S+]\C,126

isomer,energy
OC/C(=[NH+]\O)OC(F)(F)F,0
OC/C(=N\[OH2+])OC(F)(F)F,72
O=C(C[OH2+])N(O)C(F)(F)F,81